Calculated reaction energies (gas phase, electronic energies; relative to the pair in contact; products in contact; closed-shell steps only; machine-learned potential)

COC(=O)C1=CC(=O)NC1=O.O=P([O-])(O)O
* COC(=O)C1=CC([O-])=NC1=O.O=P(O)(O)O, ΔE = -2.2 ± 1.1 kcal/mol
N=C=NCc1ccc(F)cc1.[Br-]
* Fc1ccc(CBr)cc1.N#C[NH-], ΔE = +26.9 ± 0.9 kcal/mol
N=C=NC[SiH3].[Cl-]
* N#CNC[SiH3].[Cl-], ΔE = -10.5 ± 0.4 kcal/mol
C=[N+]([O-])[O-].CP(C)CN=C=N
* C[N+](=O)[O-].[CH2-]P(C)CN=C=N, ΔE = +27.5 ± 0.8 kcal/mol
* CP(C)CN(C#[NH+])CN([O-])[O-], ΔE = +17.6 ± 0.8 kcal/mol
* C=N[O-].CP(C)CN([O-])C#[NH+], ΔE = +50.1 ± 0.8 kcal/mol
CC#CC1=CC(=O)NC1=O.CC(=O)[O-]
* CC(=O)OC(C)=C=C1C=C([O-])NC1=O, ΔE = -1.4 ± 1.0 kcal/mol
O=C1C=C(c2ccc([N+](=O)[O-])cc2)C(=O)N1.[Br-]
* N=C=O.O=C1C(=C2C=CC(=[N+]([O-])[O-])C=C2)C1Br, ΔE = +58.0 ± 1.2 kcal/mol
N=C=NCO.[CH2-]C#N
* C=O.CC#N.N#C[NH-], ΔE = -16.5 ± 0.6 kcal/mol
* C#C[N-]N(C=N)CO, ΔE = +38.2 ± 0.6 kcal/mol
O=C1C=C(C(F)(F)F)C(=O)N1.[Cl-]
* [O-]C1=NC(O)=C(C(F)(F)F)C1Cl, ΔE = +16.7 ± 0.8 kcal/mol
* [CH-]=C(C(=O)NC(=O)Cl)C(F)(F)F, ΔE = +61.0 ± 0.8 kcal/mol
* N=C=O.[O-]C1=C(C(F)(F)F)C1Cl, ΔE = +50.5 ± 0.8 kcal/mol
CC(=O)[O-].COC1=CC(=O)NC1=O
* CC(=O)O.COC1=CC([O-])=NC1=O, ΔE = -6.0 ± 0.9 kcal/mol
* COC1(OC(C)=O)C=C([O-])NC1=O, ΔE = +12.7 ± 0.9 kcal/mol
* COC1=C([O-])NC(=O)C1OC(C)=O, ΔE = +20.2 ± 0.9 kcal/mol
* CC(=O)O.COC(=C=C=O)C(=N)[O-], ΔE = +46.5 ± 0.9 kcal/mol
* COC(C)=O.O=C1C=C([O-])C(=O)N1, ΔE = -10.3 ± 0.9 kcal/mol
CC(=O)NCN=C=N.CC(=O)[O-]
* CC(=O)NCN=C=[N-].CC(=O)O, ΔE = +1.4 ± 0.8 kcal/mol
* CC(=O)NC/N=C(\[NH-])OC(C)=O, ΔE = +17.6 ± 0.8 kcal/mol
* C.CC(=O)O.[N-]=C=NCN=C=O, ΔE = +18.3 ± 0.8 kcal/mol
O=C1C=C(Br)C(=O)N1.[Cl-]
* O=C1C=C(Br)C(O)=N1.[Cl-], ΔE = +11.4 ± 0.6 kcal/mol
* O=C1C=C(Cl)C(=O)N1.[Br-], ΔE = +0.6 ± 0.8 kcal/mol
* O=C(Cl)NC(=O)/C=[C-]/Br, ΔE = +56.9 ± 0.7 kcal/mol
CC(=O)CN=C=N.[C-]#N
* CC1(C#N)CN=C([NH-])O1, ΔE = -14.6 ± 0.7 kcal/mol
* C#N.C=C([O-])CN=C=N, ΔE = +2.4 ± 0.6 kcal/mol
* CC(=O)CC#N.N#C[NH-], ΔE = -19.9 ± 0.6 kcal/mol
* C[C-](CN=C=N)OC#N, ΔE = +44.3 ± 0.7 kcal/mol
* CC#N.N=C=NC[C-]=O, ΔE = +29.3 ± 0.7 kcal/mol